Easiest reactions found, calculated (gas phase, no zero-point energy; reactants and products apart; closed-shell steps only; from a machine-learned potential)

Start: NOC(=O)CO.O=C=C1COC1

| product | barrier (kcal/mol) | reaction energy (kcal/mol) | kind |
|---|---|---|---|
| NOC(=O)COC(=O)C1COC1 | 35.1 ± 0.8 | -44.1 ± 0.8 | addition |
| NO/C(=C/O)OC(=O)C1COC1 | 38.7 ± 0.8 | -12.8 ± 0.8 | addition |
| NO/C(=C/O)OC(O)=C1COC1 | 41.8 ± 0.8 | 10.2 ± 0.8 | addition |
| NOC(CO)OC(=O)C1=COC1 | 43.9 ± 0.8 | -19.0 ± 0.8 | addition |
| NOC(=O)COC1COC1.[C-]#[O+] | 59.4 ± 0.9 | -20.1 ± 0.8 |  |

Start: C/C(N)=C(/C)N1CC1(O)F

| product | barrier (kcal/mol) | reaction energy (kcal/mol) | kind |
|---|---|---|---|
| C/C(N)=C(/C)N1CC1=O.F | 38.2 ± 0.7 | 9.6 ± 0.7 | loss of hydrogen fluoride |
| C/C(N)=C(/C)NCC(=O)F | 40.7 ± 0.7 | -29.6 ± 0.7 |  |
| C/C(N)=C(C)\N=C(\O)CF | 42.6 ± 2.1 | -19.6 ± 0.7 |  |
| C=C(N)/C(C)=N/C(C)(O)F | 47.0 ± 0.7 | -28.6 ± 0.7 |  |
| C/C(N)=C(/C)N(C)C(=O)F | 47.8 ± 0.7 | -40.7 ± 0.7 |  |
| C/C(N)=C(/C)N1C=C1O.F | 61.4 ± 0.7 | 58.3 ± 0.7 | loss of hydrogen fluoride |

Start: CO[C@@]1(C)ONC[C@@H]1Br

| product | barrier (kcal/mol) | reaction energy (kcal/mol) | kind |
|---|---|---|---|
| C=C1ONCC1Br.CO | 64.8 ± 0.6 | 23.8 ± 0.6 | loss of methanol |
| C=C(OC)C(Br)CNO | 68.2 ± 0.6 | 16.7 ± 0.6 |  |
| CC1=C(Br)CNO1.CO | 69.4 ± 0.6 | 24.0 ± 0.6 | loss of methanol |
| CONCC(Br)C(C)=O | 78.6 ± 0.7 | 3.5 ± 0.6 |  |

Start: O[C@@H]1C2=C(Cl)[C@H]1CPO2

| product | barrier (kcal/mol) | reaction energy (kcal/mol) | kind |
|---|---|---|---|
| O/C=C1/OPCC=C1Cl | 18.4 ± 0.6 | -54.2 ± 0.6 | ring opening |

Start: C=C1N(C)CC1(O)S

| product | barrier (kcal/mol) | reaction energy (kcal/mol) | kind |
|---|---|---|---|
| CN1C[C@@]2(O)S[C@@]12C | 28.1 ± 0.6 | -1.9 ± 0.6 |  |
| C=C1C(=S)CN1C.O | 39.6 ± 0.6 | 9.2 ± 0.6 | loss of water |
| C=C1C(=O)CN1C.S | 47.3 ± 0.6 | 8.1 ± 0.6 | loss of hydrogen sulfide |
| C=C(C(O)=S)N(C)C | 62.5 ± 0.6 | -15.9 ± 0.6 |  |

Start: CNC(O)COC

| product | barrier (kcal/mol) | reaction energy (kcal/mol) | kind |
|---|---|---|---|
| CN.COCC=O | 39.0 ± 0.5 | 18.0 ± 0.5 | loss of methylamine |
| C/N=C/COC.O | 55.8 ± 0.5 | 13.3 ± 0.5 | loss of water |
| CN/C=C/OC.O | 59.6 ± 0.5 | 16.7 ± 0.5 | loss of water |
| CN/C=C\OC.O | 61.6 ± 0.5 | 15.4 ± 0.5 | loss of water |
| CNC(CO)OC | 93.6 ± 0.5 | 0.8 ± 0.5 |  |

Start: OC1CC1=S

| product | barrier (kcal/mol) | reaction energy (kcal/mol) | kind |
|---|---|---|---|
| C=C(S)C=O | 5.8 ± 0.3 | -32.7 ± 0.4 |  |
| C=C1SC1O | 17.0 ± 0.4 | -14.7 ± 0.4 | [1,3] shift of a group |
| C=C(O)C=S | 54.3 ± 0.4 | -30.9 ± 0.3 |  |
| C=CC(O)=S | 55.8 ± 2.1 | -37.0 ± 0.4 |  |

Start: CN(CS(C)=O)N=O

| product | barrier (kcal/mol) | reaction energy (kcal/mol) | kind |
|---|---|---|---|
| C=NC.CS(=O)N=O | 48.7 ± 2.1 | 26.1 ± 2.1 |  |
| CN([CH-][S+](C)O)N=O | 49.3 ± 0.6 | 28.1 ± 0.6 | [1,3] hydrogen shift |
| [CH2-][S+](O)CN(C)N=O | 52.5 ± 0.6 | 29.2 ± 0.6 | [1,3] hydrogen shift |
| C/N=C/S(C)=O.N=O | 61.1 ± 0.6 | 35.4 ± 2.1 |  |
| C=S=O.[CH2-]/[N+](C)=N\O | 61.2 ± 0.6 | 43.1 ± 0.6 |  |
| C=NN=O.[CH2-][S+](C)O | 91.0 ± 0.6 | 58.8 ± 0.6 |  |
| CCS(=O)N(C)N=O | 94.9 ± 0.6 | 0.6 ± 0.6 |  |